Calculated reactions, lowest barriers found (gas phase, electronic energies; reactants and products apart; closed-shell steps only; machine-learned potential)

# CC[C@@](O)(F)[C@@H](C)ON
1. CCC(=O)C(C)ON.F; reaction energy 10.1 ± 0.6 kcal/mol, activation energy 43.3 ± 0.6 kcal/mol  (loss of hydrogen fluoride)
2. C=CC(O)(F)CC.[NH3+][O-]; reaction energy 45.0 ± 0.6 kcal/mol, activation energy 46.4 ± 0.7 kcal/mol
3. C=CC(O)(F)CC.NO; reaction energy 20.4 ± 0.6 kcal/mol, activation energy 70.2 ± 0.6 kcal/mol
4. CCC(O)(F)C(C)=O.N; reaction energy -35.6 ± 0.6 kcal/mol, activation energy 70.9 ± 0.6 kcal/mol  (loss of ammonia)
5. C/C=C(\F)C(C)ON.O; reaction energy 24.0 ± 0.6 kcal/mol, activation energy 81.3 ± 0.6 kcal/mol  (loss of water)
6. CC.CC(ON)C(=O)F; reaction energy 8.2 ± 0.6 kcal/mol, activation energy 91.2 ± 0.6 kcal/mol  (loss of ethane)

---

# OC(O)(F)[Si@@H]1CO[C@H]1[SiH3]
1. O.O=C(F)[Si@@H]1CO[C@H]1[SiH3]; reaction energy 3.2 ± 0.6 kcal/mol, activation energy 43.7 ± 0.6 kcal/mol  (loss of water)

---

# C#CC(C)CC.O=CC(O)C=O
1. CCC(C)=C=C[C@@H](O)[C@@H](O)C=O; reaction energy -20.8 ± 0.5 kcal/mol, activation energy 22.9 ± 0.5 kcal/mol  (addition)
2. C=C(O/C=C(/O)C=O)C(C)CC; reaction energy -29.9 ± 0.5 kcal/mol, activation energy 29.5 ± 0.5 kcal/mol  (addition)
3. CCC(C)=C=COCC(O)C=O; reaction energy -9.0 ± 0.5 kcal/mol, activation energy 40.7 ± 0.5 kcal/mol  (addition)

---

# C/C(=C\O)O[Si@@H]1S[C@@H]1C
1. C=C[SiH](S)O/C(C)=C/O; reaction energy -6.0 ± 0.6 kcal/mol, activation energy 49.3 ± 0.7 kcal/mol
2. CC[Si](=S)O/C(C)=C/O; reaction energy -19.1 ± 0.6 kcal/mol, activation energy 53.5 ± 2.1 kcal/mol
3. C=C=CO.C[C@H]1S[Si@H]1O; reaction energy 29.1 ± 0.7 kcal/mol, activation energy 80.4 ± 0.6 kcal/mol

---

# CCC1=CC/1=[NH+]/[BH-](CO)CCCl
1. CCC1C=C1NB(CO)CCCl; reaction energy -21.5 ± 0.8 kcal/mol, activation energy 39.7 ± 0.8 kcal/mol  ([1,4] hydrogen shift)

---

# C=CC(=S)C(S)S
1. SC(S)C1=CCS1; reaction energy 2.5 ± 0.5 kcal/mol, activation energy 30.6 ± 0.5 kcal/mol  (ring closure (ring of 4))
2. C=C[C@@]1(S)S[C@@H]1S; reaction energy 1.3 ± 0.5 kcal/mol, activation energy 40.0 ± 0.5 kcal/mol
3. C=CC(=S)C=S.S; reaction energy 18.4 ± 0.5 kcal/mol, activation energy 41.7 ± 0.5 kcal/mol  (loss of hydrogen sulfide)
4. C=CC(S)=C(S)S; reaction energy -2.6 ± 0.5 kcal/mol, activation energy 53.2 ± 0.6 kcal/mol  ([1,3] hydrogen shift)
5. CC=C=S.S=CS; reaction energy 19.4 ± 0.5 kcal/mol, activation energy 53.3 ± 0.5 kcal/mol
6. C/C=C1/SC1(S)S; reaction energy 6.8 ± 0.5 kcal/mol, activation energy 57.8 ± 2.1 kcal/mol
7. C[C@@H]1S[C@H](S)C1=S; reaction energy -7.2 ± 0.5 kcal/mol, activation energy 61.7 ± 0.5 kcal/mol
8. C=C=C(S)C(S)S; reaction energy 17.0 ± 0.5 kcal/mol, activation energy 64.1 ± 0.5 kcal/mol  ([1,3] hydrogen shift)